Calculated barriers for different R in [R]C1CO1 with hydrogen chloride (gas phase, no zero-point energy; relative to separate molecules; closed-shell steps only; lowest routes found; ±1.8 kJ/mol)

R = methyl: CC1CO1.Cl → CCOCCl

R,barrier / kJ/mol,reaction energy / kJ/mol
tert-butyl,222,-94
allyl,233,-89
methyl,234,-92
H,242,-98
fluoromethyl,254,-94